Calculated reactions, lowest barriers found (electronic energies, gas phase; relative to separate molecules; products apart, ions in contact; closed-shell steps only; machine-learned potential)

Start: C=C1COC1S.C=CC1CCP1

| product | reaction energy (kcal/mol) | barrier (kcal/mol) |
|---|---|---|
| S[C@@H]1OC=C1CCC[C@H]1CCP1 | -23 ± 1 | 37 ± 1 |
| C[C@@H](CC1=C(S)OC1)[C@@H]1CCP1 | -26 ± 1 | 38 ± 1 |
| C[C@@H](CC1=CO[C@H]1S)[C@H]1CCP1 | -23 ± 1 | 39 ± 1 |
| C=C[C@@H]1CCP1C[C@@H]1CO[C@@H]1S | -29 ± 1 | 41 ± 1 |

Start: C/C(S)=C(\N)O.CC1=CC1(C)N

| product | reaction energy (kcal/mol) | barrier (kcal/mol) |
|---|---|---|
| C[C@@H]1[C@@H]([C@@](C)(S)C(=N)O)[C@]1(C)N | -47 ± 1 | 28 ± 1 |
| C/C(S)=C(\N)O[C@@]1(C)C[C@]1(C)N | -31 ± 1 | 45 ± 1 |
| C/C(S)=C(/O)N[C@@]1(C)C[C@]1(C)N | -38 ± 1 | 69 ± 1 |

Start: CO[C@@](C)(Cl)[C@@H](C)S

| product | reaction energy (kcal/mol) | barrier (kcal/mol) |
|---|---|---|
| CO[C@@]1(C)S[C@@H]1C.Cl | 17 ± 1 | 30 ± 1 |
| C=C(OC)C(C)S.Cl | 19 ± 1 | 33 ± 1 |
| CO/C(C)=C(\C)S.Cl | 20 ± 1 | 36 ± 1 |
| CC=S.COC(C)Cl | 24 ± 1 | 84 ± 1 |

Start: C#CC(S)CC.NC(=S)CF

| product | reaction energy (kcal/mol) | barrier (kcal/mol) |
|---|---|---|
| C=C(SC(=N)CF)C(S)CC | -23 ± 1 | 28 ± 1 |
| CCC(S)=C=CC(N)(S)CF | -9 ± 1 | 31 ± 1 |
| C#C[C@@](S)(CC)[C@@](N)(S)CF | -1 ± 1 | 64 ± 1 |

Start: C[C@@H](N(C)S)[C@@]1(N)CS1

| product | reaction energy (kcal/mol) | barrier (kcal/mol) |
|---|---|---|
| C[C@H]([C@H](N)C=S)N(C)S | 3 ± 1 | 42 ± 1 |

Start: CON(C)C(C)N

| product | reaction energy (kcal/mol) | barrier (kcal/mol) |
|---|---|---|
| C=NC(C)N.CO | -15 ± 1 | 57 ± 1 |
| C/N=C(/C)N.CO | -27 ± 1 | 62 ± 1 |

Start: NSC1=CCN1

| product | reaction energy (kcal/mol) | barrier (kcal/mol) |
|---|---|---|
| C=CC(=N)SN | -25 ± 1 | 27 ± 1 |
| N.S=C1C=CN1 | 8 ± 1 | 64 ± 1 |
| NSC1C=NC1 | -6 ± 1 | 75 ± 1 |

Start: SC1=CC(S)C=C1

| product | reaction energy (kcal/mol) | barrier (kcal/mol) |
|---|---|---|
| SC1=CCC(S)=C1 | -2 ± 1 | 30 ± 1 |
| SC1=CC=C(S)C1 | -2 ± 1 | 30 ± 1 |
| SC1=CC=CC1S | -2 ± 1 | 33 ± 1 |
| SC1=C[C@@H]2S[C@@H]2C1 | -2 ± 1 | 41 ± 1 |
| SC1=CC[C@@H]2S[C@H]12 | -1 ± 1 | 46 ± 2 |
| S=C1C=CC(S)C1 | -6 ± 1 | 55 ± 1 |
| S.S=C1C=CC=C1 | 17 ± 1 | 62 ± 1 |

Start: CP1[C@@H]2CC[C@@H]21

| product | reaction energy (kcal/mol) | barrier (kcal/mol) |
|---|---|---|
| CPC1=CCC1 | 3 ± 1 | 53 ± 2 |
| CPC1C=CC1 | 5 ± 1 | 60 ± 1 |
| C=PC1CCC1 | 4 ± 1 | 65 ± 2 |
| C=CP(C)C=C | -5 ± 1 | 67 ± 2 |

Start: CS/C=C1/[C@H](C)O[C@@H]1O

| product | reaction energy (kcal/mol) | barrier (kcal/mol) |
|---|---|---|
| CC=O.CSC=C=CO | 21 ± 1 | 47 ± 1 |

Start: NCCC#CONPN

| product | reaction energy (kcal/mol) | barrier (kcal/mol) |
|---|---|---|
| N=PN.NCCC=C=O | -63 ± 1 | 5 ± 1 |
| N=[PH]=[NH2+].NCCC#C[O-] | 9 ± 2 | 27 ± 2 |

Start: CC1NC1=C=O

| product | reaction energy (kcal/mol) | barrier (kcal/mol) |
|---|---|---|
| C/C=[NH+]/C#C[O-] | 3 ± 1 | 34 ± 1 |
| CC(=N)C=C=O | -39 ± 1 | 48 ± 2 |
| C/C=C1\NC1=O | -9 ± 1 | 50 ± 1 |
| C[C@@H]1[C@@H]2C(=O)N12 | -7 ± 1 | 52 ± 1 |
| C[C@@H]1[C@H]2C(=O)N12 | -7 ± 1 | 52 ± 1 |
| C=CNC#CO | 11 ± 1 | 64 ± 1 |
| C=CC(=N)C=O | -32 ± 1 | 71 ± 2 |